Calculated reaction energies (gas phase, no zero-point energy; closed-shell steps only; from a machine-learned potential, ±3 kJ/mol)

Start: CCC1=C[C@@H](N)O[C@H]1CC
- CC/C(=C/C=N)C(O)CC: ΔE = 48 kJ/mol
- CC[C@@H]1O[C@@]2(N)C[C@@]12CC: ΔE = 116 kJ/mol
- C=C(CC)C(CC)OC=N: ΔE = 35 kJ/mol